Loss of methanol, calculated barrier and reaction energy (gas phase, electronic energies; products apart; closed-shell steps only; ±0.6 kcal/mol)

barrier, reaction energy in kcal/mol
C=C[C@](C)(Cl)[C@@H](CC)OC | C=CC(C)(Cl)/C=C/C.CO | 70 | 16
C=C[C@H](CN)[C@@](C)(O)OC | C=CC(CN)C(C)=O.CO | 45 | 13
C=CCO/C=C/OC | C#COCC=C.CO | 80 | 37
CNC1(OC)CCN(O)S1 | C/N=C1\CCN(O)S1.CO | 47 | 11
CN(CO)C(C)(C)O | CC(C)=NCO.CO | 104 | 21
C=COCC(=C)OC | C=C=COC=C.CO | 87 | 37
CCCOC(C)(N)OC | CCCOC(C)=N.CO | 59 | 9
COC(C)(P)/C=C(\O)C(C)=O | CC(=O)C(=O)/C=C(/C)P.CO | 34 | 8
CCC(OC)[SiH2]S | C/C=C/[SiH2]S.CO | 64 | 10
COC(O)/C(O)=C(\F)Br | CO.O=C/C(O)=C(\F)Br | 47 | 9
CCC(OC)[SiH2]S | C/C=C\[SiH2]S.CO | 66 | 12
CON(CN)CC(C)C | CC(C)C/N=C/N.CO | 60 | -29